Easiest reactions found, calculated (electronic energies, gas phase; from a machine-learned potential, ±0.6 kcal/mol)

From C=CNC(=S)NC1CC1
→ C/C=[NH+]\C([S-])=N\C1CC1: barrier 39.4 kcal/mol, ΔE = 21.9 kcal/mol
→ C=C/N=C(\[S-])[NH2+]C1CC1: barrier 44.3 kcal/mol, ΔE = 24.6 kcal/mol
→ C=C[NH2+]/C([S-])=N/C1CC1: barrier 49.7 kcal/mol, ΔE = 30.2 kcal/mol
→ C/C=N/C(=S)NC1CC1: barrier 67.1 kcal/mol, ΔE = -2.2 kcal/mol
→ C1CSC(NC2CC2)=N1: barrier 75.6 kcal/mol, ΔE = -7.5 kcal/mol